[3+2] cycloaddition, calculated (gas phase, no zero-point energy; relative to separate molecules)

reaction energy, barrier in kcal/mol
CC(=O)/C=C/c1ccco1.O=[O+][O-] → CC(=O)[C@H]1OOO[C@@H]1c1ccco1: -46.9 ± 0.5, 3.8 ± 0.6
C=[O+][O-].CC(=O)/C=C/O → CC(=O)[C@H]1COO[C@@H]1O: -64.8 ± 0.4, -4.9 ± 0.4
C=CC(C)=O.C=[N+]=[N-] → C=CC1(C)CN=NO1: -6.4 ± 0.6, 17.0 ± 0.6
C=CC(=O)CCOC.O=[O+][O-] → COCCC(=O)C1COOO1: -54.3 ± 0.5, 4.0 ± 0.5
CC#C/N=C/P.FC1=CN=[PH]=C1F → CC1=C(/N=C/P)N2C=C(F)C1(F)P2: -20.2 ± 0.9, 26.8 ± 0.9
C=[N+]=[N-].CC(=O)/C=C/C(C)C → CC(=O)[C@H]1N=NC[C@@H]1C(C)C: -34.5 ± 0.8, 12.5 ± 0.8
C#C/C=C/C(C)=O.C#[N+][O-] → CC(=O)/C=C/c1ccno1: -82.0 ± 0.7, 13.0 ± 0.7
C=CCC(=O)C=C.O=[O+][O-] → C=CCC(=O)C1COOO1: -53.9 ± 0.5, 3.3 ± 0.4
CC(=O)/C=C/Oc1ccccc1.O=[O+][O-] → CC(=O)/C=C/O[C@]12C=CC=C[C@H]1OOO2: -27.0 ± 0.7, 16.4 ± 0.7
C=CC(=O)CCC(=O)O.C=[N+]=[N-] → C=CC1(CCC(=O)O)N=NCO1: -19.9 ± 0.8, 21.1 ± 0.8